Lowest calculated barriers found (gas phase, no zero-point energy; relative to separate molecules; closed-shell steps only; from a machine-learned potential)

From C[C@H]1C[C@@]12COC(=O)C2
1. C=CCC1COC(=O)C1; barrier 72.7 ± 2.0 kcal/mol, reaction energy -5.6 ± 0.4 kcal/mol
From C=C(N)N1OO1.NC1(CF)CO1
1. C[C@](N)(N[C@@]1(CF)CO1)N1OO1; barrier 60.8 ± 0.9 kcal/mol, reaction energy -18.7 ± 0.8 kcal/mol  (addition)